Computed activation energies (gas phase, no zero-point energy; relative to the pair in contact; closed-shell steps only; from a machine-learned potential, ±0.03 eV)

# CC#[O+].O=C/C=C/[N+](=O)[O-]
* CO[N+](=O)/C=C/C=O.[C-]#[O+], barrier 2.83 eV  (substitution at carbon)

---

# N#C/C=C\C=O.[F-]
* N#C/C=C\C([O-])F, barrier 0.09 eV  (addition)

---

# CC#[O+].NCCCl
* CC(=O)Cl.CC=[NH2+], barrier 0.72 eV

---

# C[O-].NCOc1ccccc1
* C=N.CO.[O-]c1ccccc1, barrier 0.12 eV  (loss of methanol)
* CO.N=C[O-].c1ccccc1, barrier 2.94 eV  (loss of methanol)